Calculated relative energies of isomers, kcal/mol (gas phase, no zero-point energy; best shapes found; ±0.3 kcal/mol)

C1=CNCC1  0.0
C=C(C)C=N  2.2
C/C=C/C=N  2.9
C=C/C=C\N  5.7
C=CCC=N  9.1
N=CC1CC1  12.7
CCC=C=N  13.2

---

CC1=CN(C)CC=C1  0.0
C=NCC1C=C(C)C1  24.6
CC1=C[C@H]2CN(C)[C@@H]12  37.6